Calculated reaction energies (gas phase, no zero-point energy; relative to separate molecules; products apart, ions in contact; closed-shell steps only; from a machine-learned potential, ±0.6 kcal/mol)

Reactant: CC(=C=O)SS.C[C@@H]1[C@H](C)[C@@H]1Cl
Product: C[C@@H]1[C@H](C)[C@@]1(Cl)C(=O)[C@@H](C)SS
Reaction energy: -32.0 kcal/mol


Reactant: CC/C(C)=C\N(N)COC=O
Product: CC/C(C)=C\N(CO)NC=O
Reaction energy: -0.7 kcal/mol


Reactant: N#CC(N)[CH-]Br
Product: C#CC#N.N.[Br-]
Reaction energy: -27.5 kcal/mol


Reactant: N=C1C=C[C@@H]1C[C@H](N)OCO
Product: C=O.N=C1C=C[C@@H]1C[C@H](N)O
Reaction energy: 15.4 kcal/mol

Reactant: N=C1C=C[C@@H]1C[C@H](N)OCO
Product: NC1=CC=C1CC(N)OCO
Reaction energy: 30.0 kcal/mol

Reactant: N=C1C=C[C@@H]1C[C@H](N)OCO
Product: N=C1[C@H]2C[C@@H](OCO)N[C@@H]1C2
Reaction energy: -5.6 kcal/mol


Reactant: N=C1N=NCCC(=O)O1
Product: O=C1CCN=NC(=O)N1
Reaction energy: -20.6 kcal/mol

Reactant: N=C1N=NCCC(=O)O1
Product: N#C/N=N\CCC(=O)O
Reaction energy: -3.0 kcal/mol

Reactant: N=C1N=NCCC(=O)O1
Product: N=C=N/N=C\CC(=O)O
Reaction energy: -9.7 kcal/mol

Reactant: N=C1N=NCCC(=O)O1
Product: NC1=NN=CCC(=O)O1
Reaction energy: -20.9 kcal/mol


Reactant: CCOC(C)/C(N)=C\F
Product: C/C=C(\N)CF.CC=O
Reaction energy: 2.6 kcal/mol

Reactant: CCOC(C)/C(N)=C\F
Product: CCOC(C)C(=N)CF
Reaction energy: -4.0 kcal/mol

Reactant: CCOC(C)/C(N)=C\F
Product: CCO[C@@H]1C[C@]1(N)CF
Reaction energy: 9.6 kcal/mol

Reactant: CCOC(C)/C(N)=C\F
Product: CCO/C(C)=C(/[NH3+])[CH-]F
Reaction energy: 69.3 kcal/mol


Reactant: COCC(O)C#CN
Product: COCC(O)C=C=N
Reaction energy: -12.6 kcal/mol

Reactant: COCC(O)C#CN
Product: COCC=C=C(N)O
Reaction energy: -4.3 kcal/mol

Reactant: COCC(O)C#CN
Product: COCC=C=C=N.O
Reaction energy: 14.9 kcal/mol

Reactant: COCC(O)C#CN
Product: C#CN.COCC=O
Reaction energy: 18.4 kcal/mol

Reactant: COCC(O)C#CN
Product: COCC(N)=C=CO
Reaction energy: -6.4 kcal/mol

Reactant: COCC(O)C#CN
Product: COCC(O)=C=C=N.[H][H]
Reaction energy: 28.2 kcal/mol

Reactant: COCC(O)C#CN
Product: COC.NC#CC=O
Reaction energy: 14.9 kcal/mol


Reactant: CNC#CC(C)=C=C=C=O
Product: CN=C=C1C(C)=C1C=C=O
Reaction energy: 5.6 kcal/mol

Reactant: CNC#CC(C)=C=C=C=O
Product: CN=C=C=C(C)C=C=C=O
Reaction energy: -8.2 kcal/mol